[2+2] cycloaddition, calculated barrier and reaction energy (electronic energies, gas phase; relative to separate molecules; closed-shell steps only)

(barrier, reaction energy; kJ/mol)
- C=P(C)(C)C.O=C(O)CBr → CP1(C)(C)CC(O)(CBr)O1: -6 ± 3, -94 ± 3
- BO.CC(=O)CBr → CC1(CBr)O[BH2-][OH+]1: 68 ± 2, 31 ± 2
- C=C=CSC.O=C=CCl → C=C1[C@@H](Cl)C(=O)[C@@H]1SC: 72 ± 3, -175 ± 3
- C=CCCBr.C=P → BrCCC1CCP1: 124 ± 9, -128 ± 2
- C=P.CC(=O)CBr → CC1(CBr)CPO1: 141 ± 2, -119 ± 2
- C=P.CC#CCBr → CC1=C(CBr)PC1: 165 ± 2, -192 ± 2
- O=C(O)CBr.O=CO → O[C@H]1O[C@@](O)(CBr)O1: 182 ± 3, 67 ± 2
- CC#CCBr.O=COO → CC1=C(CBr)OC1OO: 224 ± 3, -16 ± 3
- C=COC.N#CCBr → COC1CC(CBr)=N1: 240 ± 2, -20 ± 2
- C#N.C=CCCBr → BrCCC1CC=N1: 271 ± 9, -9 ± 2
- C#N.C=CCCBr → BrCCC1C=NC1: 272 ± 9, 4 ± 2
- C=COC.N#CCCBr → COC1CN=C1CCBr: 318 ± 9, 19 ± 3